Calculated reactions and barriers (gas phase, no zero-point energy; relative to separate molecules; ±0.02 eV)

NC[B:1](O)[OH:2].[CH2:3]=[PH:4]>>NC[B:1](O)[CH2:3][PH:4][OH:2]
broken B1-O2; formed B1-C3, O2-P4
activation energy 1.12 eV, energy change -0.31 eV